Computed reactions and barriers (gas phase, no zero-point energy; products apart)

reactant: CCO[CH:3](C#[C:4]S)[PH:2][CH2:1]CC
product: CCO[CH:3]=C=[CH:4]S.CC[CH:1]=[PH:2]
bonds: broken C1-H5, P2-C3; formed C4-H5
barrier: 180 ± 3 kJ/mol
reaction energy: 87 ± 3 kJ/mol

reactant: CCCPC(OCC)[C:1]#C[SH:2]
product: CCCPC(OCC)[CH:1]=C=[S:2]
bonds: broken S2-H3; formed C1-H3
barrier: 183 ± 3 kJ/mol
reaction energy: -59 ± 3 kJ/mol

reactant: CCC[PH:1][CH:2](C#CS)[O:3]CC
product: CCC/[P:1]=[CH:2]\C#CS.CC[OH:3]
bonds: broken P1-H4, C2-O3; formed O3-H4
barrier: 222 ± 3 kJ/mol
reaction energy: 29 ± 3 kJ/mol

reactant: CCC[PH:1][CH:2](C#CS)[O:3]CC
product: CCC/[P:1]=[CH:2]/C#CS.CC[OH:3]
bonds: broken P1-H4, C2-O3; formed O3-H4
barrier: 226 ± 3 kJ/mol
reaction energy: 38 ± 3 kJ/mol

reactant: CCOC(PC[CH2:1]C)[C:2]#[C:3]S
product: CCO[C@@H]1PC[C@@H:1](C)/[C:2]1=[CH:3]\S
bonds: broken C1-H4; formed C1-C2, C3-H4
barrier: 288 ± 9 kJ/mol
reaction energy: -148 ± 3 kJ/mol

reactant: CCOC(C#CS)[PH:3][CH2:2][CH2:1]C
product: CCOC(C#CS)[P:3]=[CH2:2].C[CH3:1]
bonds: broken C1-C2, P3-H4; formed C1-H4
barrier: 375 ± 9 kJ/mol
reaction energy: 97 ± 3 kJ/mol